Easiest reactions found, calculated (gas phase, electronic energies; relative to separate molecules; products apart, ions in contact; closed-shell steps only)

From C1=CCC=C1.O=C=CCCCl
* O=C1[C@H]2C=C[C@H](C2)[C@H]1CCCl, Ea = 26.8 ± 0.8 kcal/mol, ΔE = -34.1 ± 0.8 kcal/mol  ([4+2] cycloaddition)
* O=C(CCCCl)C1C=CC=C1, Ea = 29.0 ± 0.8 kcal/mol, ΔE = -30.5 ± 0.8 kcal/mol  (addition)
* ClCCC#COC1C=CCC1, Ea = 40.8 ± 0.8 kcal/mol, ΔE = 15.1 ± 0.8 kcal/mol  (addition)
* O=CC(CCCl)C1=CCC=C1, Ea = 81.3 ± 2.1 kcal/mol, ΔE = -27.0 ± 0.8 kcal/mol  (addition)
* O=C=CCC(Cl)C1CC=CC1, Ea = 86.0 ± 0.8 kcal/mol, ΔE = -21.8 ± 0.8 kcal/mol  (addition)

From CC(=C=O)c1ccncc1.F
* CC(C(=O)F)c1ccncc1, Ea = 34.1 ± 0.8 kcal/mol, ΔE = -27.4 ± 0.8 kcal/mol  (addition)
* C/C(C(=O)F)=C1\C=CN=CC1, Ea = 38.9 ± 0.8 kcal/mol, ΔE = -2.2 ± 0.8 kcal/mol  (addition)
* C/C(=C(/O)F)c1ccncc1, Ea = 40.1 ± 0.8 kcal/mol, ΔE = -7.5 ± 0.8 kcal/mol  (addition)
* CC(=C=O)C1=CC=NC(F)C1, Ea = 57.8 ± 0.8 kcal/mol, ΔE = 12.7 ± 0.8 kcal/mol  (addition)
* CC(F)c1ccncc1.[C-]#[O+], Ea = 61.4 ± 0.9 kcal/mol, ΔE = -10.3 ± 0.8 kcal/mol
* CC(=C=O)C1=CC=NCC1F, Ea = 66.1 ± 0.8 kcal/mol, ΔE = 17.7 ± 0.8 kcal/mol  (addition)
* CC(=C=O)[C@H]1C=CN=C[C@@H]1F, Ea = 74.0 ± 0.8 kcal/mol, ΔE = 27.1 ± 0.8 kcal/mol  (addition)

From O=C=C(CS)Oc1ccccc1
* O=CC1(Oc2ccccc2)CS1, Ea = 31.5 ± 0.9 kcal/mol, ΔE = -12.4 ± 0.8 kcal/mol
* O=C1SCC1Oc1ccccc1, Ea = 38.5 ± 0.9 kcal/mol, ΔE = -25.9 ± 0.8 kcal/mol
* C=S.O=C=COc1ccccc1, Ea = 109.5 ± 0.8 kcal/mol, ΔE = 29.4 ± 0.8 kcal/mol

From O=C=C(Cc1ccncc1)c1ccncc1
* O=C/C(=C/c1ccncc1)c1ccncc1, Ea = 62.7 ± 1.1 kcal/mol, ΔE = -2.1 ± 1.1 kcal/mol  ([1,3] hydrogen shift)

From CCCC(=C=O)c1ccccc1
* CCCC1=C2C=CC=CC2C1=O, Ea = 40.6 ± 0.5 kcal/mol, ΔE = 30.4 ± 0.5 kcal/mol  (ring closure (ring of 4))

From O=C=C(S)CF
* C=C1SC1=O.F, Ea = 44.5 ± 0.4 kcal/mol, ΔE = 15.2 ± 0.4 kcal/mol  (loss of hydrogen fluoride)
* C=C(S)C(=O)F, Ea = 45.2 ± 0.4 kcal/mol, ΔE = -19.5 ± 0.4 kcal/mol  ([1,3] shift of a group)
* O=C1SC1CF, Ea = 46.8 ± 0.4 kcal/mol, ΔE = -0.4 ± 0.4 kcal/mol

From COC(=O)C(C)=C=O.c1cc[nH]c1
* COC1=C(C)C(=O)[C@H]2C=CN[C@H]2O1, Ea = 24.7 ± 0.9 kcal/mol, ΔE = 2.5 ± 0.9 kcal/mol  ([4+2] cycloaddition)
* COC(=O)[C@H](C)C(=O)[C@@H]1C=CN=C1, Ea = 45.8 ± 0.9 kcal/mol, ΔE = -4.7 ± 0.9 kcal/mol  (addition)

From COC(=O)CC(=C=O)C(C)(C)C
* COC1C=C(C(C)(C)C)C(=O)O1, Ea = 47.4 ± 0.5 kcal/mol, ΔE = -9.2 ± 0.5 kcal/mol
* COC1=CC(C(C)(C)C)C(=O)O1, Ea = 54.5 ± 0.5 kcal/mol, ΔE = -2.9 ± 0.5 kcal/mol
* COC(=O)CC1(C=O)CC1(C)C, Ea = 61.2 ± 0.5 kcal/mol, ΔE = 1.8 ± 0.5 kcal/mol
* CO/C(O)=C/C(=C=O)C(C)(C)C, Ea = 73.5 ± 0.5 kcal/mol, ΔE = 22.8 ± 0.5 kcal/mol  ([1,3] hydrogen shift)

From C[C@@H]1N[C@H](N)N1.N=C1C2SN12
* C[C@H]1N[C@@H](N)N1C(=N)[C@@H]1NS1, Ea = 13.9 ± 0.8 kcal/mol, ΔE = -63.5 ± 0.8 kcal/mol

From C=CC(=C=O)CCCl
* O=C1CC=C1CCCl, Ea = 29.4 ± 0.6 kcal/mol, ΔE = -0.3 ± 0.6 kcal/mol  (ring closure (ring of 4))
* C=CC(=C=O)C=C.Cl, Ea = 63.4 ± 0.6 kcal/mol, ΔE = 17.8 ± 0.6 kcal/mol  (loss of hydrogen chloride)
* C=CC1(C(=O)Cl)CC1, Ea = 64.9 ± 0.6 kcal/mol, ΔE = -2.7 ± 0.6 kcal/mol
* C=CC#CO.C=CCl, Ea = 75.7 ± 0.6 kcal/mol, ΔE = 57.5 ± 0.6 kcal/mol

From CC(=O)OCC=C=O.CN(C)C
* CC(=O)OCC(C=O)CN(C)C, Ea = 32.7 ± 0.8 kcal/mol, ΔE = -22.7 ± 0.8 kcal/mol  (addition)
* CC(=O)[O-].C[N+](C)(C)CC=C=O, Ea = 49.7 ± 0.9 kcal/mol, ΔE = 5.3 ± 0.8 kcal/mol  (substitution at carbon)

From CC=C=O.N
* C/C=C(/N)O, Ea = 24.4 ± 0.3 kcal/mol, ΔE = -14.4 ± 0.3 kcal/mol  (addition)
* C/C=C(\N)O, Ea = 25.8 ± 0.4 kcal/mol, ΔE = -14.4 ± 0.3 kcal/mol  (addition)
* CCC(N)=O, Ea = 37.8 ± 0.4 kcal/mol, ΔE = -38.3 ± 0.3 kcal/mol  (addition)
* CC#CO.N, Ea = 45.3 ± 0.3 kcal/mol, ΔE = 29.0 ± 0.3 kcal/mol  (hydrogen shift, carried by another molecule)
* CC(N)[C]O, Ea = 50.1 ± 0.4 kcal/mol, ΔE = 31.5 ± 0.3 kcal/mol  (addition)
* CCN.[C-]#[O+], Ea = 67.4 ± 2.0 kcal/mol, ΔE = -13.5 ± 0.4 kcal/mol
* CC(N)C=O, Ea = 69.5 ± 2.0 kcal/mol, ΔE = -15.6 ± 0.3 kcal/mol  (addition)